Loss of hydrogen fluoride, calculated barrier and reaction energy (electronic energies, gas phase; products apart; closed-shell steps only; ±0.6 kcal/mol)

(barrier, reaction energy; kcal/mol)
O=C1[C@H](Cl)CC[C@@]1(O)F | F.O=C1CCC(Cl)C1=O | 46.7 | +13.7
CC/C(CF)=C(/C)OC | C=C(CC)C(=C)OC.F | 46.7 | +6.5
CC(C)(F)CC=S | CC(C)=CC=S.F | 54.5 | +10.8
CC1=CCC(F)(Cl)O1 | Cc1ccc(Cl)o1.F | 55.6 | +6.1
C=C/C(C)=N\C(=C)F | C#C/N=C(/C)C=C.F | 59.3 | +28.4
C#CCC(C)(F)CNC | C#C/C=C(/C)CNC.F | 59.6 | +13.6
CC(S)C(C)(C)CC(=N)F | CC(S)C(C)(C)C=C=N.F | 60.2 | +28.5
C[C@H]1OCC(Br)=C1[C@H](C)F | C=CC1=C(Br)COC1C.F | 60.7 | +11.1
F[C@]1(S)C[C@]1(Cl)CBr | F.SC1=CC1(Cl)CBr | 67.4 | +24.4
OC/C=C(\F)Br | BrC1=CCO1.F | 78.9 | +23.3